Isomers by computed energy, kcal/mol (gas phase, no zero-point energy; best shapes found; machine-learned potential, ±0.6 kcal/mol)

COC/C(=N\O)C(C)C < COC/C(=N/O)C(C)C < CC[C@@H](C)[C@@H](CO)N=O < COCC(N=O)C(C)C
0.0, 1.2, 7.6, 18.2

CC(=O)OBCCN < CC(=O)O[BH2-]CC=[NH2+] < C=C(O)OBCCN
0.0, 15.7, 18.6

NC1=NCNC1=C=O < N=C1NCNC1=C=O < C=NC(=C=O)C(=N)N < C=NC(=N)C(N)=C=O < N=C=NCNC=C=O
0.0, 4.3, 6.2, 17.3, 20.2

CC1=C[SiH2]C(N)(N)CC1=O < C=C(O)/C(C)=C\[SiH2]C(=N)N < CC1=C[SiH2]C(N)(N)C=C1O
0.0, 10.2, 12.7